Computed reactions, easiest found (gas phase, electronic energies; relative to separate molecules; closed-shell steps only; from a machine-learned potential, ±0.9 kcal/mol)

C#CC(C)(N)N.N/C=C(\F)CN

| product | barrier (kcal/mol) | reaction energy (kcal/mol) | kind |
|---|---|---|---|
| CC(N)(N)C#CC(F)(CN)CN | 79.7 | -23.0 | addition |